Computed reactions and their energies (gas phase, electronic energies; reactants and products apart; closed-shell steps only; ±2 kJ/mol)

**C=CC(N=C=O)P(C)C**
1. CP(C)/C=C/COC#N; ΔE 100 kJ/mol  ([3,3] sigmatropic shift)
2. C/C=C/N=C=O.C=PC; ΔE 107 kJ/mol
3. C=C/C=N/C=O.C=PC; ΔE 177 kJ/mol
4. CP(C)C1C=CC(=O)N1; ΔE -72 kJ/mol
5. C=C/C(=N\[C]O)P(C)C; ΔE 191 kJ/mol  ([1,4] hydrogen shift)


**CC1(SN)ON2ON21.N#C[C@H]1O[C@H]1F**
1. C[C@@]1(SNC(=N)[C@H]2O[C@H]2F)ON2ON21; ΔE -70 kJ/mol  (addition)


**C#C/C(=N\C)C(C)C**
1. C=C=C(N=C)C(C)C; ΔE 12 kJ/mol  ([1,5] hydrogen shift)
2. C=C=C=NC.C=CC; ΔE 151 kJ/mol  (loss of propene)
3. C#CC(NC)=C(C)C; ΔE 17 kJ/mol  ([1,3] hydrogen shift)
4. C#C[C-]([NH+]=C)C(C)C; ΔE 112 kJ/mol  ([1,2] hydrogen shift)
5. CC(C)C1=C=CCN1; ΔE 66 kJ/mol


**N#CC1(Cl)CCCO1**
1. Cl.N#CC1=CCCO1; ΔE 61 kJ/mol  (loss of hydrogen chloride)
2. N#CC(=O)CCCCl; ΔE -9 kJ/mol
3. N=C=C(Cl)CCC=O; ΔE 108 kJ/mol
4. C=CCC(O)(Cl)C#N; ΔE 41 kJ/mol
5. N#C/C(Cl)=C/CCO; ΔE 40 kJ/mol